Calculated reactions, lowest barriers found (gas phase, no zero-point energy; reactants and products apart; closed-shell steps only; from a machine-learned potential)

{"reactant": "CC1(C(=N)S)COCO1", "reactions_kcal_mol": [{"product": "CC1(C(N)=S)COCO1", "barrier": 28, "reaction_energy": -13, "error": 1, "type": "[1,3] hydrogen shift"}, {"product": "CC1(O)COCSC1=N", "barrier": 49, "reaction_energy": -2, "error": 1}, {"product": "CC1(C#N)COCO1.S", "barrier": 58, "reaction_energy": 11, "error": 1, "type": "loss of hydrogen sulfide"}, {"product": "CC(=O)C1(S)COCN1", "barrier": 73, "reaction_energy": -5, "error": 1}, {"product": "CC1COCO1.N#CS", "barrier": 104, "reaction_energy": 17, "error": 1}]}

{"reactant": "C/N=C1/CC(C)CN1C", "reactions_kcal_mol": [{"product": "C.C=NC1=NCC(C)C1", "barrier": 76, "reaction_energy": 12, "error": 1, "type": "loss of methane"}]}

{"reactant": "N=C1SCC1=O.OC1OC1=C=S", "reactions_kcal_mol": [{"product": "NC1(C(=S)C(=O)C=O)SCC1=O", "barrier": 1, "reaction_energy": -59, "error": 1}, {"product": "NC1(C(=C=S)OC=O)SCC1=O", "barrier": 9, "reaction_energy": -52, "error": 1}, {"product": "NC1(SC#CC(=O)O)SCC1=O", "barrier": 37, "reaction_energy": -56, "error": 2}]}

{"reactant": "CN/C(C)=C(/S)OC", "reactions_kcal_mol": [{"product": "CNC(C)=C=S.CO", "barrier": 41, "reaction_energy": 24, "error": 1, "type": "loss of methanol"}, {"product": "C/C(=C(/[O-])S)[NH+](C)C", "barrier": 45, "reaction_energy": 5, "error": 2, "type": "[1,4] shift of a group"}]}

{"reactant": "O=C(C=S)/C([O-])=C1/C=C=[NH+]C1", "reactions_kcal_mol": [{"product": "C=C(C=C=N)C(=O)C(=O)C=S", "barrier": 30, "reaction_energy": -14, "error": 1, "type": "ring opening"}, {"product": "O=C(C=S)C(=O)C1=CC=NC1", "barrier": 46, "reaction_energy": -37, "error": 1, "type": "[1,2] hydrogen shift"}, {"product": "O=C(C=S)C(=O)C1=C[C@@H]2N[C@H]12", "barrier": 73, "reaction_energy": 19, "error": 1}]}

{"reactant": "C=NC1=C(CC)CC=CC1", "reactions_kcal_mol": [{"product": "C/C=C1\\CC=CC\\C1=N\\C", "barrier": 36, "reaction_energy": 1, "error": 1, "type": "[1,5] hydrogen shift"}, {"product": "C=N[C@@]12C[C@@H]1C=C[C@@H]2CC", "barrier": 65, "reaction_energy": 15, "error": 1}, {"product": "C[C@@H]1CN=C2CC=CC[C@@H]21", "barrier": 74, "reaction_energy": -20, "error": 1}, {"product": "C1=CCC2CCCN=C2C1", "barrier": 87, "reaction_energy": -20, "error": 1}]}

{"reactant": "C=CC(S)(NC)OC", "reactions_kcal_mol": [{"product": "C=CC([S-])([NH2+]C)OC", "barrier": 26, "reaction_energy": 12, "error": 1, "type": "[1,3] hydrogen shift"}, {"product": "C=CC(=S)NC.CO", "barrier": 33, "reaction_energy": -5, "error": 1, "type": "loss of methanol"}, {"product": "CN[C@@]1(OC)S[C@H]1C", "barrier": 52, "reaction_energy": -8, "error": 1}, {"product": "C/C=C(/S)OC.C=N", "barrier": 58, "reaction_energy": 16, "error": 1}]}

{"reactant": "CC(=S)/N=C/N", "reactions_kcal_mol": [{"product": "CC1=NC(N)S1", "barrier": 14, "reaction_energy": 11, "error": 1, "type": "ring closure (ring of 4)"}, {"product": "CC(=S)NC=N", "barrier": 42, "reaction_energy": -3, "error": 1, "type": "[1,3] hydrogen shift"}, {"product": "C=C(S)/N=C/N", "barrier": 57, "reaction_energy": 12, "error": 1, "type": "[1,3] hydrogen shift"}, {"product": "NC/N=C1\\CS1", "barrier": 69, "reaction_energy": 30, "error": 1}]}